Isomers, calculated energies in kcal/mol (gas phase, electronic energies; best shapes found; ±0.5 kcal/mol)

C=C/C=C/C(F)=S  0.0
C=C/C=C\C(F)=S  2.8
FC(=S)C1C=CC1  15.4
F[C@H]1S[C@@H]2C=C[C@H]12  20.8
F/C(S)=C1/C=CC1  23.6
F[C@]1(S)[C@H]2C=C[C@H]21  43.7